Easiest reactions found, calculated (gas phase, no zero-point energy; products apart; closed-shell steps only; from a machine-learned potential)

{"reactant": "COCOCCCO", "reactions_kcal_mol": [{"product": "C=CCOCOC.O", "barrier": 72.2, "reaction_energy": 12.4, "error": 0.3, "type": "loss of water"}, {"product": "C=CCO.COCO", "barrier": 74.4, "reaction_energy": 16.1, "error": 0.3}, {"product": "C=O.COCCCO", "barrier": 78.0, "reaction_energy": 16.3, "error": 0.3, "type": "loss of formaldehyde"}, {"product": "C=O.CCOCOC", "barrier": 95.9, "reaction_energy": 17.7, "error": 0.3, "type": "loss of formaldehyde"}, {"product": "CCCO.COC=O", "barrier": 95.9, "reaction_energy": -11.8, "error": 2.0}]}
{"reactant": "COCOCS", "reactions_kcal_mol": [{"product": "C=S.COCO", "barrier": 43.3, "reaction_energy": 19.0, "error": 0.4}, {"product": "C=O.COCS", "barrier": 72.7, "reaction_energy": 16.9, "error": 0.4, "type": "loss of formaldehyde"}, {"product": "CSCOCO", "barrier": 73.8, "reaction_energy": -9.8, "error": 0.4}, {"product": "COC.O=CS", "barrier": 75.2, "reaction_energy": 7.0, "error": 0.4}, {"product": "C1COCO1.S", "barrier": 92.8, "reaction_energy": 5.4, "error": 0.5, "type": "loss of hydrogen sulfide"}, {"product": "C.O=COCS", "barrier": 103.8, "reaction_energy": -15.0, "error": 2.0, "type": "loss of methane"}]}
{"reactant": "COCOCNC(C)=O", "reactions_kcal_mol": [{"product": "COCOC/N=C(\\C)O", "barrier": 45.4, "reaction_energy": 13.6, "error": 0.6, "type": "[1,3] hydrogen shift"}, {"product": "C=NC(C)=O.COCO", "barrier": 57.6, "reaction_energy": 25.1, "error": 0.6}, {"product": "C=N.COCOC(C)=O", "barrier": 63.4, "reaction_energy": 19.3, "error": 0.6}, {"product": "COCOCOC(C)=N", "barrier": 68.8, "reaction_energy": 14.2, "error": 0.6, "type": "[1,3] shift of a group"}, {"product": "C=O.COCNC(C)=O", "barrier": 79.1, "reaction_energy": 14.5, "error": 0.6, "type": "loss of formaldehyde"}, {"product": "C=C=O.COCOCN", "barrier": 79.2, "reaction_energy": 38.2, "error": 0.6, "type": "loss of ketene"}, {"product": "CO[C@@H]1OCN[C@@]1(C)O", "barrier": 81.2, "reaction_energy": 3.3, "error": 0.6}, {"product": "CC(=O)COCOCN", "barrier": 86.2, "reaction_energy": 13.1, "error": 0.6}, {"product": "C.COCOCN=C=O", "barrier": 87.7, "reaction_energy": 16.2, "error": 0.6, "type": "loss of methane"}, {"product": "CC(=O)N(C)COCO", "barrier": 91.6, "reaction_energy": -3.1, "error": 0.6}]}
{"reactant": "NCCOCOCC(N)=O", "reactions_kcal_mol": [{"product": "N=C(O)COCOCCN", "barrier": 51.7, "reaction_energy": 12.2, "error": 0.7, "type": "[1,3] hydrogen shift"}, {"product": "C=C(N)O.NCCOC=O", "barrier": 70.2, "reaction_energy": 9.9, "error": 0.7}, {"product": "C=COCOCC(N)=O.N", "barrier": 70.8, "reaction_energy": 12.7, "error": 0.7, "type": "loss of ammonia"}, {"product": "NCCOCO/C=C(\\N)O", "barrier": 72.0, "reaction_energy": 25.5, "error": 0.7, "type": "[1,3] hydrogen shift"}, {"product": "C=O.NCCOCC(N)=O", "barrier": 73.1, "reaction_energy": 14.4, "error": 0.7, "type": "loss of formaldehyde"}, {"product": "N.NCCOCOC=C=O", "barrier": 80.4, "reaction_energy": 50.0, "error": 0.7, "type": "loss of ammonia"}, {"product": "COCOCCN.N=C=O", "barrier": 89.2, "reaction_energy": 15.6, "error": 0.7, "type": "loss of isocyanic acid"}]}
{"reactant": "CCOCOCS(C)(=O)=O", "reactions_kcal_mol": [{"product": "CCOCOC=S(C)(=O)O", "barrier": 64.4, "reaction_energy": 52.5, "error": 0.7, "type": "[1,3] hydrogen shift"}, {"product": "C=S(=O)(O)COCOCC", "barrier": 64.6, "reaction_energy": 46.6, "error": 0.7, "type": "[1,3] hydrogen shift"}, {"product": "CCOC1OCS1(C)(=O)O", "barrier": 85.8, "reaction_energy": 56.1, "error": 0.8}, {"product": "C=S(C)(=O)O.CCOC=O", "barrier": 87.7, "reaction_energy": 30.4, "error": 0.7}]}
{"reactant": "CCOCOCN(C)C", "reactions_kcal_mol": [{"product": "C=C.CN(C)COCO", "barrier": 75.9, "reaction_energy": 16.7, "error": 0.6, "type": "loss of ethylene"}, {"product": "C=O.CCOCN(C)C", "barrier": 82.0, "reaction_energy": 18.2, "error": 0.6, "type": "loss of formaldehyde"}, {"product": "CC=O.COCN(C)C", "barrier": 82.1, "reaction_energy": 11.3, "error": 0.6, "type": "loss of acetaldehyde"}, {"product": "CC.CN(C)COC=O", "barrier": 93.7, "reaction_energy": -11.8, "error": 2.1, "type": "loss of ethane"}, {"product": "CCOCCN(C)CO", "barrier": 108.7, "reaction_energy": -3.2, "error": 0.7}]}
{"reactant": "CN(C)COCOCc1ccc(F)cc1", "reactions_kcal_mol": [{"product": "C=O.CN(C)COCc1ccc(F)cc1", "barrier": 49.7, "reaction_energy": 16.8, "error": 1.1, "type": "loss of formaldehyde"}]}
{"reactant": "O=CCOCOCBr", "reactions_kcal_mol": [{"product": "C=CO.O=COCBr", "barrier": 59.9, "reaction_energy": -1.3, "error": 0.6}, {"product": "O/C=C/OCOCBr", "barrier": 69.9, "reaction_energy": 8.9, "error": 0.6, "type": "[1,3] hydrogen shift"}, {"product": "BrCOC1COCO1", "barrier": 90.1, "reaction_energy": -7.5, "error": 0.6}]}